Lowest calculated barriers found (gas phase, no zero-point energy; reactants and products apart; closed-shell steps only; machine-learned potential)

reaction, barrier, reaction energy (kcal/mol)
CN(C)CBr.CS>>CNCBr.CSC  78.0 ± 0.5  -2.5 ± 0.5
CC(=O)/N=C\[C@@H]1C[C@H]1O>>C/C(O)=N/C=C1/CC1O  36.7 ± 0.6  16.4 ± 0.6
C1=CCC=C1.Fc1ccc(CBr)cc1>>F[C@]12C=C[C@](CBr)(C=C1)[C@@H]1CC=C[C@@H]12  32.9 ± 1.0  1.1 ± 1.0
C1=CCC=C1.Fc1ccc(CBr)cc1>>FC1=C[C@@H]2[C@@H]3C=C[C@@H](C3)[C@]2(CBr)C=C1  34.0 ± 1.1  4.7 ± 1.0
CC(C)[C@]12C[C@H](C1)N[C@@H]2C>>CC1=C(C(C)C)CC(C)N1  65.7 ± 2.1  -18.7 ± 0.7
CC(C)[C@]12C[C@H](C1)N[C@@H]2C>>CC(C)[C@]12[CH-][C@H](C1)[NH2+][C@@H]2C  76.2 ± 0.7  70.0 ± 0.7
CC(C)[C@]12C[C@H](C1)N[C@@H]2C>>CC(C)=C1C[C@@H](C)N[C@@H]1C  89.6 ± 0.7  -14.3 ± 0.7
CC(C)[C@]12C[C@H](C1)N[C@@H]2C>>CC(C)[C@@]1(C)CC=N[C@@H]1C  91.6 ± 0.7  -18.9 ± 0.7
CC(C)[C@]12C[C@H](C1)N[C@@H]2C>>CC(C)[C@]1(C)CC=N[C@@H]1C  91.7 ± 0.7  -18.9 ± 0.7
CC(C)[C@]12C[C@H](C1)N[C@@H]2C>>C.CC(C)[C@]12C=N[C@H](C1)C2  108.4 ± 0.7  21.1 ± 0.7
CC(C)[C@]12C[C@H](C1)N[C@@H]2C>>C/C=N/[C@H]1C[C@H](C(C)C)C1  117.5 ± 0.7  1.4 ± 0.7